Isomers, calculated energies in kcal/mol (electronic energies, gas phase; best shapes found; machine-learned potential, ±0.8 kcal/mol)

C/C(=C\C(=O)ON)C(C)C=O < C=C(CC(=O)ON)C(C)C=O < C/C=C(\C)C(C=O)C(=O)ON < C=C1[C@H](C(=O)ON)[C@H](O)[C@@H]1C < C=C(/C=C(/O)ON)C(C)C=O < C#C[C@@H](C)[C@@H](O)/C=C(/O)ON
0.0, 3.0, 3.4, 14.2, 28.5, 50.0

CC1=CC=NC(C)(Cl)N1 < CC1(C)C=CN=C(Cl)N1 < CC1(C)CC=NC(Cl)=N1 < CC(C)=C/C=N\C(=N)Cl < C[C@]12C[C@H]1C=N[C@H](Cl)N2
0.0, 6.0, 10.3, 21.6, 25.5

CC[C@]12S[C@H](S[C@@H]1S)[C@H](C)S2 < CCC1=C(S)S[C@H]([C@H](C)S)S1 < CC[C@H]1S[C@H](SC=S)[C@H](C)S1 < CC[C@@]1(C=S)S[C@H](S)[C@H](C)S1 < C/C=C1\S[C@@H](C)[C@H](S)S[C@@H]1S < C=C[C@H]1S[C@H](S)[C@](S)(CC)S1
0.0, 10.2, 11.5, 18.1, 18.4, 22.2

C=C/C(OC)=C(/C)Br < COC1=CCC1(C)Br < COCC=C=C(C)Br < C=C[C-]([O+]=C)C(C)Br
0.0, 1.3, 16.3, 38.9